Calculated reactions (electronic energies, gas phase; ±0.4 kcal/mol)

reaction, barrier (kcal/mol)
C[C@@H]1C(=O)[C@H]1F>>C=CC(=O)CF,40.5
C[C@@H]1C(=O)[C@H]1F>>C/C=C(\F)C=O,56.1